[R]CN=C=S with formic acid (addition): computed barriers for 12 substituents R (gas phase, no zero-point energy; relative to separate molecules; lowest routes found; from a machine-learned potential)

R = 4-cyanophenyl: N#Cc1ccc(CN=C=S)cc1.O=CO → N#Cc1ccc(C/N=C(/S)OC=O)cc1

| R | barrier (kJ/mol) | reaction energy (kJ/mol) |
|---|---|---|
| 4-cyanophenyl | 107 ± 5 | +25 ± 4 |
| acetamido | 108 ± 3 | +18 ± 3 |
| propynyl | 108 ± 3 | +28 ± 3 |
| carboxy | 108 ± 3 | +27 ± 3 |
| chloro | 109 ± 2 | +25 ± 2 |
| H | 109 ± 2 | +29 ± 2 |
| 4-methylphenyl | 109 ± 4 | +31 ± 4 |
| difluoromethyl | 110 ± 3 | +20 ± 3 |
| methyl | 110 ± 2 | +31 ± 2 |
| cyclobutyl | 110 ± 3 | +36 ± 3 |
| propargyl | 111 ± 3 | +28 ± 3 |
| methoxy | 118 ± 3 | +30 ± 3 |